Isomers, calculated energies in kJ/mol (electronic energies, gas phase; best shapes found; machine-learned potential)

C[C@H]1SC[C@H]2CCC=C21 < C=C=C1[C@H](C)CS[C@@H]1C < C=CSCC(C)C#CC
0, 106 ± 3, 187 ± 3

C[C@@]1(Cl)C[C@H](Cl)O[C@H]1NN < C[C@](Cl)(/C=N/N)C[C@@H](O)Cl < C[C@@H](Cl)C[C@H](Cl)O/C=N/N
0, 8 ± 3, 24 ± 3

B[C@@H]1CS[C@@H](C=O)[C@H]1N < B[C@@H]1CS[C@@H]2[C@H]1N[C@@H]2O < B[C@@H]1CS/C(=C/O)[C@H]1N < BC(C=N)CS/C=C\O < [BH2-]=C1CS[C@@H](C=O)[C@H]1[NH3+] < NC1C2[BH2-]C2[S+]2C(O)C12
0, 29 ± 3, 38 ± 3, 82 ± 3, 89 ± 3, 158 ± 3

CCC1=NSC(S)C1 < CCC(C)(C=S)N=S < CC[C@@]1(N=S)C[C@H]1S < CC/C(CC=[SH+])=N/[S-]
0, 170 ± 9, 186 ± 9, 227 ± 9

CC1=CC(=O)C(O)(Cc2cccs2)O1 < CC(=O)CC(=O)/C(O)=C/c1cccs1 < CC(=O)CC(=O)C(=O)Cc1cccs1 < C=C(O)CC(=O)C(=O)Cc1cccs1 < CC(=O)CC(=O)C1=C[C@@H]2SC=C[C@@H]2O1 < C=C=CC(=S)CC(=O)C(=O)CC(C)=O
0, 10 ± 4, 23 ± 4, 71 ± 4, 94 ± 4, 208 ± 4

CCP(C)C(C)=O < C=C(O)P(C)CC < C=C=P(C)(O)CC < C=C([O-])[PH+](C)CC
0, 49 ± 2, 115 ± 2, 121 ± 2